[1,4] shift of a group: 7 computed examples (gas phase, no zero-point energy; closed-shell steps only; machine-learned potential, ±0.6 kcal/mol)

(reaction energy; kcal/mol)
- CC(C)OS/C(Br)=C\ON → CC(C)O[S+](N)/C(Br)=C\[O-]: -27.1
- C#CB(S)C(O)Cl → [OH+]=C[B-](S)=C=CCl: 26.4
- CN1C(=O)CO/C1=C1\CC=N1 → C[N+]1=CC/C1=C1/N=C([O-])CO1: 15.3
- O=C=C1OC2SCN12 → [O+]#CC12OC1N2C[S-]: 23.2
- O=C=C1OC2SCN12 → [O-]C1=C2OC=[N+]2CS1: -15.8
- NC1COC=NS1 → NC1C[S+]1/N=C\[O-]: 20.5
- C=C=C=NCCl → C=N[C]C(=C)Cl: 4.6